Isomers, calculated energies in kcal/mol (gas phase, electronic energies; best shapes found; machine-learned potential, ±0.6 kcal/mol)

isomer,energy
CCC(C)NC(C)=O,0.0
CC(=O)[C@@H](C)[C@H](C)N,14.0
C[C@@H]1N[C@](C)(O)[C@H]1C,24.9

isomer,energy
C[C@@]1(NN)CCO[C@H]1O,0.0
C=CC(C)(NN)C(O)O,7.3
C[C@@H]1NN[C@@]1(C)C(O)O,7.7

isomer,energy
C=C([SiH3])N(C)NC=O,0.0
C=N/C([SiH3])=C\OCN,1.6
CN1NCOC=C1[SiH3],9.2
C=NN(C)C([SiH3])C=O,13.7

isomer,energy
C=CC1NC(=O)OC1=O,0.0
C=CC(N=C=O)C(=O)O,10.0
N#COC/C=C/C(=O)O,32.8

isomer,energy
CC(=N)/C(F)=C(/C)CCl,0.0
CCC(C)(Cl)C(F)=C=N,18.3
CC(C)(CCl)C(F)=C=N,18.4
CC(C)(CCl)C1(F)C=N1,20.7

isomer,energy
O=C1C=CCN1,0.0
O=C1CCC=N1,6.1
OC1=NCC=C1,10.1
C=CCN=C=O,15.8
C=CCOC#N,41.2
O=C1CC2CN12,44.0
N#COC1CC1,48.1
C=C/C=N\[C]O,64.6
O=C1C2CN1C2,66.7
C1N=C2OCC12,89.1